Calculated reactions, lowest barriers found (gas phase, no zero-point energy; reactants and products apart; closed-shell steps only; from a machine-learned potential)

# C=NC(CCC)OCN
* CCC/C=N/C.NC=O, energy change -9.3 ± 0.6 kcal/mol, barrier 44.4 ± 0.6 kcal/mol
* CCCC1NCNCO1, energy change -7.8 ± 0.6 kcal/mol, barrier 53.4 ± 0.6 kcal/mol
* C/N=C/OCN.C=CC, energy change +12.6 ± 0.6 kcal/mol, barrier 55.7 ± 0.6 kcal/mol  (loss of propene)
* C=N.C=NC(O)CCC, energy change +18.1 ± 0.6 kcal/mol, barrier 55.8 ± 0.6 kcal/mol
* C=N/C=C\CC.NCO, energy change +16.7 ± 0.6 kcal/mol, barrier 66.3 ± 0.6 kcal/mol
* C=N/C=C/CC.NCO, energy change +16.6 ± 0.6 kcal/mol, barrier 67.1 ± 0.6 kcal/mol
* C[C@H]1CN[C@H](OCN)C1, energy change -14.6 ± 0.6 kcal/mol, barrier 93.0 ± 0.6 kcal/mol
# C=C=NC=O.OC#COCS
* C=C(/N=C\O)C(=C=O)OCS, energy change -62.8 ± 0.8 kcal/mol, barrier 3.1 ± 0.8 kcal/mol  (addition)
# COC(C)OC(=S)CN
* COC(C)SC(=O)CN, energy change -5.4 ± 0.6 kcal/mol, barrier 36.5 ± 0.6 kcal/mol  ([1,3] shift of a group)
* C=COC.NCC(=O)S, energy change +16.7 ± 0.6 kcal/mol, barrier 40.5 ± 0.6 kcal/mol
* CC=O.COC(=S)CN, energy change +11.0 ± 0.6 kcal/mol, barrier 58.5 ± 0.7 kcal/mol  (loss of acetaldehyde)
* COC(C)O.NC=C=S, energy change +33.9 ± 0.6 kcal/mol, barrier 80.5 ± 0.7 kcal/mol
* C=N.COC(C)O.[C-]#[S+], energy change +66.6 ± 0.6 kcal/mol, barrier 88.3 ± 0.6 kcal/mol
# C=CO[Si](C)(CC)C(=O)Br
* CC[Si@]1(C)O[C@H](Br)CC1=O, energy change -3.4 ± 0.7 kcal/mol, barrier 29.2 ± 0.7 kcal/mol
* C=[Si](CC)OC(C)Br.[C-]#[O+], energy change +37.9 ± 0.7 kcal/mol, barrier 62.7 ± 0.7 kcal/mol  (loss of carbon monoxide)
* C/C=[Si](/C)C(=O)Br.CC=O, energy change +68.2 ± 0.7 kcal/mol, barrier 66.0 ± 0.7 kcal/mol  (loss of acetaldehyde)
* C#C.CC[Si](C)(O)C(=O)Br, energy change +30.2 ± 0.7 kcal/mol, barrier 82.8 ± 0.7 kcal/mol  (loss of acetylene)
# C[C@H]1CN(N)[C@H](N)C1=O
* CC(CN=N)/C(O)=C\N, energy change +22.0 ± 0.6 kcal/mol, barrier 51.1 ± 0.6 kcal/mol
* CC(CNN)C(=O)C=N, energy change +15.5 ± 0.6 kcal/mol, barrier 56.7 ± 0.7 kcal/mol
* CC1=C(O)C(N)N(N)C1, energy change +6.2 ± 0.6 kcal/mol, barrier 79.1 ± 0.7 kcal/mol
# CN(N)C(=O)CCCO
* C=C(O)N(C)N.C=CO, energy change +47.4 ± 0.6 kcal/mol, barrier 74.7 ± 0.6 kcal/mol
* C=CCC(=O)N(C)N.O, energy change +15.5 ± 0.6 kcal/mol, barrier 77.3 ± 0.6 kcal/mol  (loss of water)
* C=NC(=O)CCCO.N, energy change +1.8 ± 0.6 kcal/mol, barrier 85.9 ± 0.6 kcal/mol  (loss of ammonia)
* C=O.CCC(=O)N(C)N, energy change +20.8 ± 0.6 kcal/mol, barrier 95.4 ± 0.6 kcal/mol  (loss of formaldehyde)
* CN=N.O=CCCCO, energy change +35.9 ± 0.6 kcal/mol, barrier 100.3 ± 0.6 kcal/mol
# C=C[C@H]1C=NC[C@H](C)O1
* C/C=C\C=N/CC(C)=O, energy change -4.3 ± 0.6 kcal/mol, barrier 49.0 ± 0.6 kcal/mol
* C=C/C=C/N=C.CC=O, energy change +21.4 ± 0.6 kcal/mol, barrier 50.3 ± 0.6 kcal/mol  (retro-[4+2] cycloaddition)
* C[C@H]1C=N[C@@H]2CC[C@@H]2O1, energy change +1.2 ± 0.6 kcal/mol, barrier 60.3 ± 2.1 kcal/mol
* C=CC/N=C\C(O)C=C, energy change +19.2 ± 0.6 kcal/mol, barrier 72.3 ± 0.6 kcal/mol
* C#C.CC1CNC=CO1, energy change +39.7 ± 0.6 kcal/mol, barrier 74.2 ± 0.6 kcal/mol  (loss of acetylene)
* C=COC(C=C)CN=C, energy change +24.3 ± 0.6 kcal/mol, barrier 75.3 ± 0.7 kcal/mol
* C=CC(O)/C=N\C=C\C, energy change +12.9 ± 0.6 kcal/mol, barrier 76.4 ± 0.6 kcal/mol
# FC1=CC=[PH]=N1.OCONCF
* F.OCON(CF)C1=CC=[PH]=N1, energy change -9.7 ± 0.8 kcal/mol, barrier 27.7 ± 0.8 kcal/mol
* F.FCNOCOC1=CC=[PH]=N1, energy change -5.5 ± 0.8 kcal/mol, barrier 52.9 ± 0.9 kcal/mol
* FCNOCOC1CPN=C1F, energy change -7.0 ± 0.8 kcal/mol, barrier 59.4 ± 0.8 kcal/mol  (addition)